Easiest reactions found, calculated (electronic energies, gas phase; reactants and products apart; closed-shell steps only)

reaction, barrier, reaction energy (kJ/mol)
C[C@]12C[C@H]1CPSS2>>C[C@]1(S)C[C@H]1CP=S  202 ± 3  42 ± 2
C[C@]12C[C@H]1CPSS2>>C=C1CPSSC1C  258 ± 2  -43 ± 2
C[C@]12C[C@H]1CPSS2>>CC1(C)SSP2CC21  271 ± 9  -67 ± 2
O=C1CC2=C(Br)CC12>>C=C(Br)C1=CC(=O)C1  95 ± 2  -148 ± 2
O=C1CC2=C(Br)CC12>>OC1=CC2=C(Br)CC12  345 ± 2  74 ± 2
CBC.FCC1CO1>>CB(C)[C@H]1O[C@H]1CF.[H][H]  127 ± 2  4 ± 2
CBC.FCC1CO1>>CB(C)OC(C)CF  133 ± 2  -343 ± 2
CBC.FCC1CO1>>COC(CF)B(C)C  158 ± 2  -139 ± 2
CBC.FCC1CO1>>CB(C)F.CC1CO1  192 ± 3  -247 ± 2
CBC.FCC1CO1>>CB[C@H](C)[C@H](O)CF  213 ± 2  -142 ± 2
CBC.FCC1CO1>>CBCOC(C)CF  220 ± 2  -108 ± 2
C=C(OC)[C@H](C)[C@H](C)CCl>>C/C=C(\C)OC.C/C=C/Cl  268 ± 3  104 ± 3
C=C(OC)[C@H](C)[C@H](C)CCl>>C[C@@H]([C@H]1CCO1)[C@H](C)CCl  355 ± 3  21 ± 3
C=C(OC)[C@H](C)[C@H](C)CCl>>C=C=C(C)C(C)CCl.CO  357 ± 3  134 ± 3
C=C(OC)[C@H](C)[C@H](C)CCl>>CO[C@]1(C)C[C@H](CCl)[C@H]1C  432 ± 3  13 ± 3
F.NC(=O)C1CO1>>N[C@](O)(F)[C@@H]1CO1  115 ± 2  12 ± 2
F.NC(=O)C1CO1>>N.O=C(F)C1CO1  132 ± 2  47 ± 2
F.NC(=O)C1CO1>>NC(=O)C(F)CO  180 ± 2  -101 ± 2
O=CC(S)Br.SCN1C=C1Cl>>SCN1CC1(Cl)O/C=C(/S)Br  100 ± 3  -207 ± 3
C1CC(C2CO2)C1.CN>>CNCC(O)C1CCC1  197 ± 3  -137 ± 3
C1CC(C2CO2)C1.CN>>CN.O/C=C\C1CCC1  231 ± 9  -53 ± 3
P.[SiH3]C1CO1>>[SiH3]OCC=[PH3]  199 ± 8  -74 ± 1
P.[SiH3]C1CO1>>OC([SiH3])CP  245 ± 9  -149 ± 1
P.[SiH3]C1CO1>>P[SiH2]C1CO1.[H][H]  247 ± 2  -6 ± 1
CC1CO1>>CCC=O  253 ± 8  -93 ± 1
CC1CO1>>C=CCO  260 ± 1  -33 ± 1
CC1CO1>>CC(C)=O  261 ± 8  -120 ± 1
CC1CO1>>C=C.C=O  339 ± 1  50 ± 1
CC(C)(C)C1CO1.O>>CC(C)(C)C(O)CO  206 ± 1  -99 ± 1
C=C(Cl)/N=C/C/C(C)=N\C>>C=N[C@]1(C)C[C@@H]1NC(=C)Cl  190 ± 3  63 ± 3
C=C(Cl)/N=C/C/C(C)=N\C>>C#C/N=C/C/C(C)=N\C.Cl  226 ± 3  156 ± 3
C=C(Cl)/N=C/C/C(C)=N\C>>C=C(Cl)/N=C/CC(=C)NC  266 ± 3  4 ± 3
C=C(Cl)/N=C/C/C(C)=N\C>>C=C(Cl)NC1CN=C(C)C1  323 ± 3  -71 ± 3
C[C@H]1CCO[C@](C)(N)C1>>CC(=N)CC(C)CCO  237 ± 3  60 ± 3
C[C@H]1CCO[C@](C)(N)C1>>C/C(N)=C/C(C)CCO  274 ± 3  58 ± 3
C[C@H]1CCO[C@](C)(N)C1>>CC(=O)CC(C)CCN  313 ± 3  23 ± 3
C[C@H]1CCO[C@](C)(N)C1>>C=C[C@H](C)C[C@@](C)(N)O  348 ± 3  57 ± 3
C[C@H]1CCO[C@](C)(N)C1>>CC(=N)OCCC(C)C  423 ± 3  29 ± 3